Calculated start, saddle point and product (gas phase, no zero-point energy; ±1.8 kJ/mol)

CN/C=C(/N)S → CN/C=C(/[NH3+])[S-] ([1,3] hydrogen shift)

Reactant (Å):
C -1.4 -0.2 -1.9
N -0.9 0.6 -0.8
C -0.4 -0.2 0.2
C 0.7 0.2 1.0
N 1.3 -0.7 2.0
S 1.4 1.8 0.8
H -1.8 0.5 -2.7
H -2.1 -0.9 -1.6
H -0.5 -0.7 -2.4
H -0.3 1.4 -1.0
H -0.9 -1.1 0.5
H 1.3 -0.2 2.9
H 0.8 -1.5 2.1
H 2.7 1.3 0.7

Transition state (Å), 131 kJ/mol above it:
C -1.3 -0.8 -1.9
N -0.1 -0.2 -1.4
C 0.2 -0.4 -0.0
C 0.6 0.6 0.8
N 1.0 0.4 2.2
S 1.1 2.2 0.5
H -2.2 -0.4 -1.5
H -1.3 -1.9 -1.7
H -1.3 -0.7 -3.0
H 0.1 0.7 -1.7
H -0.0 -1.4 0.4
H 1.8 -0.2 2.3
H 0.2 0.1 2.8
H 1.2 1.7 2.0

Product (Å), at 75 kJ/mol:
C -1.5 -0.7 -1.8
N -0.1 -0.3 -1.4
C 0.1 -0.3 -0.0
C 0.8 0.7 0.6
N 1.1 0.4 2.0
S 1.3 2.2 0.1
H -2.3 -0.1 -1.4
H -1.6 -1.8 -1.5
H -1.5 -0.7 -2.9
H 0.1 0.6 -1.7
H -0.1 -1.3 0.5
H 2.1 0.4 2.1
H 0.7 -0.5 2.4
H 0.8 1.1 2.6

Bond lengths, start to saddle to product (Å; atoms in order): S6–H14 1.34, 1.68, 2.75; N5–H14 2.74, 1.30, 1.02